Computed reactions and barriers (gas phase, no zero-point energy; products apart)

C=C(Cl)[CH:1](C#[C:3]F)[Br:2]>>C=C(Cl)[CH:1]=C=[C:3](F)[Br:2]
broken C1–Br2; formed Br2–C3
activation energy 174 ± 2 kJ/mol   ΔE = -66 ± 2 kJ/mol

FC#C[CH:2](C(Cl)=[CH2:1])[Br:3]>>FC#C/[CH:2]=C(/Cl)[CH2:1][Br:3]
broken C2–Br3; formed C1–Br3
activation energy 180 ± 9 kJ/mol   ΔE = -26 ± 2 kJ/mol

F[C:4]#C[CH:3](Br)[C:2](Cl)=[CH2:1]>>Cl[C:2]#[CH:1].F[CH:4]=C=[CH:3]Br
broken C1–H5, C2–C3; formed C4–H5
activation energy 296 ± 3 kJ/mol   ΔE = 137 ± 2 kJ/mol

FC#CC(Br)[C:2](=[CH2:1])[Cl:3]>>FC#CC(Br)[C:2]#[CH:1].[ClH:3]
broken C1–H4, C2–Cl3; formed Cl3–H4
activation energy 329 ± 2 kJ/mol   ΔE = 143 ± 2 kJ/mol